Easiest reactions found, calculated (gas phase, no zero-point energy; products apart; ±0.7 kcal/mol)

Reactions of C[C@]12C=CC[C@H]1OC(=S)O2
* CC1=C[C@@H]2C[C@H]1OC(=O)S2, Ea = 41.8 kcal/mol; ΔE = -6.6 kcal/mol
* CC1=CC=CC1OC(O)=S, Ea = 48.1 kcal/mol; ΔE = 11.3 kcal/mol
* C=C1C=CCC1OC(=O)S, Ea = 48.2 kcal/mol; ΔE = 4.0 kcal/mol
* CC1(OC(=O)S)C=CC=C1, Ea = 68.5 kcal/mol; ΔE = 7.6 kcal/mol
* CC1(OC(O)=S)C=CC=C1, Ea = 71.1 kcal/mol; ΔE = 17.5 kcal/mol
* S=C1O[C@@H]2CC[C@H]3C[C@]32O1, Ea = 93.3 kcal/mol; ΔE = 16.6 kcal/mol

---

Reactions of CC(O)CC#CC=N
* C=C=CC=N.CC=O, Ea = 47.7 kcal/mol; ΔE = 13.8 kcal/mol
* C=C=CC=N.C=CO, Ea = 60.8 kcal/mol; ΔE = 23.1 kcal/mol
* CC(O)C=C=C=CN, Ea = 61.2 kcal/mol; ΔE = 9.4 kcal/mol
* C=CCC#CC=N.O, Ea = 73.5 kcal/mol; ΔE = 17.4 kcal/mol
* CC#CC=N.CC=O, Ea = 90.7 kcal/mol; ΔE = 14.0 kcal/mol